Computed reactions and their energies (gas phase, no zero-point energy; relative to separate molecules; ±3 kJ/mol)

# Br.Nc1ccccn1

| product | reaction energy (kJ/mol) |
|---|---|
| NC1=NC(Br)C=CC1 | 32 |
| NC1=CC(Br)CC=N1 | 51 |
| NC1=CCC(Br)C=N1 | 67 |

# Br.CC(=O)Oc1ccccn1

| product | reaction energy (kJ/mol) |
|---|---|
| CC(=O)OC1=CC=CC(Br)N1 | 26 |
| CC(=O)OC1=CC(Br)CC=N1 | 55 |
| CC(=O)O[C@@H]1C=C[C@@H](Br)C=N1 | 61 |

# Br.CP(C)c1ccccn1

| product | reaction energy (kJ/mol) |
|---|---|
| CP(C)C1(Br)C=CCC=N1 | 50 |
| CP(C)C1=NC(Br)C=CC1 | 45 |
| CP(C)[C@@H]1C=C[C@@H](Br)C=N1 | 51 |
| CP(C)C1(Br)CC=CC=N1 | 50 |
| CP(C)[C@@H]1N=CC=C[C@H]1Br | 48 |